Isomers, calculated energies in kJ/mol (gas phase, no zero-point energy; best shapes found; ±2 kJ/mol)

isomer,energy
CC1(F)SCC=C1S,0
CC1(F)SCCC1=S,2
CC(=S)C(=S)CCF,72
CC1(F)[SH+]CC=C1[S-],211

---

isomer,energy
CC1(N)CSN=N1,0
CC(=N)CSN=N,87
C/C(N)=C\SN=N,90
CC(=N)CS1=NN1,302